[R]C1=CC1 with phenol (addition): calculated barriers against R (gas phase, electronic energies; relative to separate molecules; lowest routes found)

R = fluoromethyl: FCC1=CC1.Oc1ccccc1 → O=C1C=CC=CC1C1(CF)CC1

| R | barrier (kJ/mol) | reaction energy (kJ/mol) |
|---|---|---|
| fluoro | 92 ± 3 | -153 ± 3 |
| methyl | 98 ± 2 | -124 ± 2 |
| fluoromethyl | 98 ± 4 | -135 ± 4 |
| H | 99 ± 2 | -135 ± 2 |
| chloro | 100 ± 3 | -138 ± 3 |
| cyanomethyl | 101 ± 4 | -136 ± 4 |
| propargyl | 101 ± 2 | -132 ± 2 |